Computed reactions and their energies (gas phase, no zero-point energy; reactants and products apart; closed-shell steps only)

**CC1=C=N[C@]2(N)OCC[C@@H]2C1**

| product | reaction energy (kcal/mol) | kind |
|---|---|---|
| C[C@H](C#N)C[C@H]1CCOC1=N | -49.4 ± 0.8 |  |
| CC1=CN=C(N)C(CC=O)C1 | -44.4 ± 0.8 |  |
| CC1=C=NC2=C(CCO2)C1.N | 26.9 ± 0.8 | loss of ammonia |
| C=C[C@@H]1CC(C)=C=N[C@]1(N)O | 7.9 ± 0.8 |  |

**C=CC(=C)C1=CCC=C1C**

| product | reaction energy (kcal/mol) | kind |
|---|---|---|
| C=CC(=C)C1=C(C)C=CC1 | 0.3 ± 0.4 | [1,5] hydrogen shift |

**FCCN=S.S=C1CP2OC12**

| product | reaction energy (kcal/mol) | kind |
|---|---|---|
| FC/C=N\SS[C@H]1CP2O[C@H]12 | -41.9 ± 2.1 | addition |

**O=C(Cl)[C@]12OC[C@H]1CNO2**

| product | reaction energy (kcal/mol) | kind |
|---|---|---|
| O=NCC1CO/C1=C(/O)Cl | 36.2 ± 0.7 |  |
| C=CCNOC(=O)C(=O)Cl | -6.7 ± 0.7 |  |
| N=C[C@@H]1CO[C@@]1(O)C(=O)Cl | -32.1 ± 0.7 |  |
| O=C1[C@@H]2CNO[C@@]1(Cl)OC2 | -4.9 ± 0.7 |  |

**C[C@H]1OCC[C@@]1(CO)CF**

| product | reaction energy (kcal/mol) | kind |
|---|---|---|
| C=CC(CO)(CF)CCO | 16.4 ± 0.7 |  |
| C=C[C@@](CO)(CF)[C@@H](C)O | 12.8 ± 0.7 |  |
| CCC(CO)(CF)C(C)=O | -5.9 ± 0.7 |  |
| CCC(CO)(CF)CC=O | 2.2 ± 0.7 |  |
| C=O.C[C@H]1OCC[C@H]1CF | 21.1 ± 0.7 | loss of formaldehyde |

**CCC(=C=N)NC**

| product | reaction energy (kcal/mol) | kind |
|---|---|---|
| CC/C([C]N)=N\C | 17.0 ± 0.5 | [1,4] hydrogen shift |
| CC/C(C=N)=N\C | -17.7 ± 0.5 | [1,3] hydrogen shift |
| CNC1(C=N)CC1 | -4.2 ± 0.5 |  |
| CC/C(C#N)=N\C.[H][H] | 4.1 ± 0.5 | loss of hydrogen |
| CCC(C#N)NC | -28.1 ± 0.5 | [1,3] hydrogen shift |
| C.C=C(C#N)NC | -9.9 ± 0.5 | loss of methane |

**SCC1=NS1**

| product | reaction energy (kcal/mol) | kind |
|---|---|---|
| [S-]C12C[SH]1#[N+]2 | 13.7 ± 0.4 |  |
| [S-][N+]#CCS | -8.0 ± 0.4 | ring opening |
| S=C=NCS | -34.6 ± 0.3 |  |

**CC1N=CCOC(N)=N1**

| product | reaction energy (kcal/mol) | kind |
|---|---|---|
| C=CN1C(C)N1C(N)=O | 20.5 ± 0.6 | [3,3] sigmatropic shift |
| CC1N=CCOC(=N)N1 | -2.4 ± 0.6 | [1,3] hydrogen shift |
| CC(N=C=N)/N=C\CO | 13.3 ± 0.6 |  |
| C/C=N\C(C)=N/C(N)=O | -23.9 ± 0.6 |  |
| C=C/N=C\COC(=N)N | 9.2 ± 0.6 |  |